Calculated reaction path (electronic energies, gas phase; ±0.03 eV)

O=C=C1CCC(=O)CS1 → C=C1CCC(=S)C(=O)O1 ([3,3] sigmatropic shift)

Reactant (Å):
O 1.5 3.2 0.6
C 0.7 2.3 0.5
C -0.1 1.3 0.3
C -0.6 0.8 -1.0
C -0.7 -0.7 -1.0
C 0.5 -1.3 -0.2
O 1.4 -1.9 -0.7
C 0.4 -1.1 1.3
S -0.5 0.4 1.8
H -1.6 1.3 -1.3
H 0.1 1.1 -1.8
H -0.7 -1.1 -2.0
H -1.6 -1.0 -0.5
H -0.1 -1.9 1.8
H 1.5 -1.0 1.7

Transition state (Å), 1.42 eV above it:
O 2.4 2.0 -0.0
C 1.4 1.4 0.0
C -0.0 1.5 0.3
C -0.8 0.9 -0.8
C -0.6 -0.7 -1.0
C 0.5 -0.9 -0.0
O 1.6 -0.3 -0.3
C 0.2 -1.4 1.3
S -0.4 0.9 1.8
H -1.9 1.1 -0.6
H -0.6 1.4 -1.8
H -0.3 -0.8 -2.0
H -1.5 -1.2 -0.7
H -0.7 -1.9 1.5
H 1.0 -1.5 2.0

Product (Å), at 0.04 eV:
O 2.2 1.7 1.3
C 1.3 1.1 0.8
C -0.1 1.7 0.5
C -1.2 0.8 0.1
C -0.6 -0.2 -0.9
C 0.5 -0.9 -0.3
O 1.5 -0.2 0.4
C 0.7 -2.2 -0.3
S -0.3 3.3 0.8
H -1.5 0.2 1.0
H -2.0 1.3 -0.3
H -0.3 0.3 -1.8
H -1.4 -0.9 -1.2
H 0.0 -2.9 -0.8
H 1.6 -2.7 0.2

Changing bonds at start, saddle and product (Å; atoms numbered as listed): C8–S9 1.82, 2.36, 5.75; C2–O7 4.45, 1.76, 1.36